Loss of methane, calculated reaction energy and barrier (electronic energies, gas phase; products apart; closed-shell steps only; from a machine-learned potential)

(reaction energy, barrier; eV)
CC(F)C1=C(O)OCC1>>C.O=C1OCC/C1=C/F  0.19 ± 0.03  2.95 ± 0.03
CBC(C)(C)C(C)(O)OC>>C.CBC(C)(C)C(=O)OC  -0.26 ± 0.03  3.45 ± 0.03
BN=C(C)C(C)(C)O>>B/N=C(\C)C(C)=O.C  0.59 ± 0.02  3.93 ± 0.03
CS[C@@H]1CC[C@@H](N)C1>>C.N[C@]12CC[C@H](C1)S2  0.72 ± 0.02  3.61 ± 0.09
CC(=O)[C@@H]1CC[C@H](O)C1>>C.O=C1O[C@H]2CC[C@@H]1C2  0.03 ± 0.02  3.34 ± 0.02
C/C=N/OC1CN=CP1C>>C.C/C=N/OC1C=NC=P1  0.97 ± 0.03  3.10 ± 0.03